Computed reactions and their energies (electronic energies, gas phase; products apart; machine-learned potential, ±0.6 kcal/mol)

From B[C@@H](C=C)[C@H](C)BO

| product | reaction energy (kcal/mol) | kind |
|---|---|---|
| B[C@H]1CCB(O)[C@H]1C | -23.0 |  |
| BC1[C@H](C)B(O)[C@H]1C | -6.7 |  |
| B/C=C/C.C=CBO | 12.8 |  |
| B/C(C=C)=C/C.BO | 21.7 |  |
| B[C@@H]1[C@H](C)BO[C@H]1C | -12.4 |  |